Reactions found by calculation (electronic energies, gas phase; relative to separate molecules; products apart, ions in contact; closed-shell steps only)

CC1CNO[PH:3]1.NC(O)S[NH:1][OH:2] → CC1CNO[P-:3]1.NC(O)[S+]=[NH:1].[OH2:2] (loss of water): broken N1–O2, P3–H4; formed O2–H4; Ea = 32.4 ± 0.8 kcal/mol; energy change -3.3 ± 2.2 kcal/mol

[BH3-][O+](C)[CH2:1][O:2][CH2:3]C=[O:4] → C(=[CH2:3])[OH:4].[BH3-][O+](C)[CH:1]=[O:2] (fragmentation): broken C1–H5, O2–C3; formed O4–H5; Ea = 66.0 ± 0.6 kcal/mol; energy change +11.0 ± 0.6 kcal/mol

O=CCOC[O+:2]([CH3:1])[BH3-:3] → O=CCOC[O:2][BH2:3].[CH4:1] (loss of methane): broken C1–O2, B3–H4; formed C1–H4; Ea = 66.0 ± 0.6 kcal/mol; energy change -35.9 ± 0.6 kcal/mol

C=C[C:1]1(C(NN)=[NH:2])[NH:3][O:4]1 → C=C/[C:1](=C(\NN)[NH2:2])[N:3]=[O:4] (rearrangement): broken C1–O4, N3–H5; formed N2–H5; Ea = 50.1 ± 2.1 kcal/mol; energy change -10.5 ± 0.6 kcal/mol

N=C(NN)C1([CH:2]=[CH2:1])O[NH:3]1 → N=C(NN)[C@]12O[N:3]1[C@H:2]2[CH3:1] (rearrangement): broken N3–H4; formed C1–H4, C2–N3; Ea = 60.0 ± 0.7 kcal/mol; energy change +16.4 ± 0.6 kcal/mol

C=CC1([C:1](=[NH:2])[NH:3]N)NO1 → C=CC1([C:1]#[N:2])NO1.N[NH2:3] (fragmentation): broken C1–N3, N2–H4; formed N3–H4; Ea = 85.2 ± 0.6 kcal/mol; energy change +23.7 ± 0.6 kcal/mol